Easiest reactions found, calculated (electronic energies, gas phase; reactants and products apart; closed-shell steps only)

reaction, barrier, reaction energy (kcal/mol)
CC(Cl)c1nc(=O)oo1.O=C(S)CCS >> C[C@H](Cl)C1=N[C@@](O)(O/C(S)=C/CS)OO1  44.5 ± 1.1  +24.0 ± 1.1
C=CN(CCC)C(N)=O >> C/C=[N+](/CCC)C(=N)[O-]  41.5 ± 0.6  +24.9 ± 0.6
C=CN(CCC)C(N)=O >> C=CN(CCC)C(=N)O  45.7 ± 0.6  +15.0 ± 0.6
C=CN(CCC)C(N)=O >> C=C[NH+](CCC)C(=N)[O-]  53.1 ± 0.6  +35.4 ± 0.6
C=CN(CCC)C(N)=O >> C/C=N/C(N)=O.C=CC  58.6 ± 0.6  +18.9 ± 0.6
C=CN(CCC)C(N)=O >> CCCN1CCOC1=N  100.7 ± 0.6  +9.4 ± 0.6
C=CN(CCC)C(N)=O >> C=C/N=C/CC.NC=O  100.8 ± 0.6  +28.5 ± 0.6
C[C@H]1SC[C@](O)(Cl)N1O >> CC1SC=C(O)N1O.Cl  29.6 ± 0.7  +21.4 ± 0.6
C[C@H]1SC[C@](O)(Cl)N1O >> CC1SCC(=O)N1O.Cl  40.2 ± 0.6  -1.1 ± 0.6
C[C@H]1SC[C@](O)(Cl)N1O >> C=CN(O)C(O)(Cl)CS  62.0 ± 0.6  +18.4 ± 0.6
C[C@H]1SC[C@](O)(Cl)N1O >> CC1=NC(O)(Cl)CS1.O  62.0 ± 0.6  -32.7 ± 0.6
C[C@H]1SC[C@](O)(Cl)N1O >> C[C@H]1S[C@H](Cl)[C@H](O)N1O  74.6 ± 0.6  +7.0 ± 0.6
CCCOC1=CCN=CC1F >> C=CC.O=C1CCN=CC1F  50.1 ± 0.8  +11.4 ± 0.8
CCCOC1=CCN=CC1F >> CCCOc1ccncc1.F  51.6 ± 0.8  -23.4 ± 0.8
CCCOC1=CCN=CC1F >> C#N.C=C/C(=C\F)OCCC  59.1 ± 0.8  +27.2 ± 0.8
CCCOC1=CCN=CC1F >> CCC[C@H]1CN=C[C@@H](F)C1=O  75.1 ± 2.1  -13.2 ± 0.8
CCCOC1=CCN=CC1F >> CCC=O.FC1C=CCN=C1  105.1 ± 0.8  +8.6 ± 0.8
C=C1NC1(C)N(C)N >> C=C(N)N/C(C)=N\C  62.0 ± 0.6  -53.4 ± 0.6
C=C1NC1(C)N(C)N >> CC1=C(C)N1.CN=N  69.8 ± 0.6  +39.7 ± 0.6
C=C1NC1(C)N(C)N >> C=C(C(C)=N)N(C)N  78.2 ± 0.6  -26.9 ± 0.6
C=C1NC1(C)N(C)N >> C#CC(C)(N)N(C)N  86.0 ± 0.6  -4.3 ± 0.6
C=C1NC1(C)N(C)N >> C=C1N=C1C.CNN  87.0 ± 0.6  +25.4 ± 0.6
CC(=O)N1CCC1N >> C/C(O)=N\CCC=N  37.4 ± 0.6  +6.0 ± 0.6
CC(=O)N1CCC1N >> CC(=O)NCCC=N  48.1 ± 0.6  -9.9 ± 0.6
CC(=O)N1CCC1N >> C=C.CC(=O)/N=C/N  68.5 ± 0.6  +13.0 ± 0.6
CC(=O)N1CCC1N >> C[C@]1(O)N[C@@H]2CCN21  72.2 ± 0.6  +34.8 ± 0.6
CC(=O)N1CCC1N >> CCN(C=N)C(C)=O  94.4 ± 0.6  -11.6 ± 0.6
CO[C@H]1O[C@H](F)N[C@H](C)[SiH2]1 >> CO[C@H]1OC=N[C@H](C)[SiH2]1.F  34.2 ± 0.7  +9.3 ± 0.7
CO[C@H]1O[C@H](F)N[C@H](C)[SiH2]1 >> CO[C@H]1O[C@H](F)[NH2+][C@H](C)[SiH-]1  59.0 ± 0.7  +46.7 ± 0.7
CO[C@H]1O[C@H](F)N[C@H](C)[SiH2]1 >> CO.C[C@H]1N[C@@H](F)OC=[SiH]1  67.7 ± 0.7  +40.8 ± 0.7
CO[C@H]1O[C@H](F)N[C@H](C)[SiH2]1 >> C=C[SiH2][C@@H](OC)O[C@@H](N)F  77.8 ± 0.7  +8.3 ± 0.7
C1=NCNNC1.C=NC=C=CN >> N/C=C1\C=NCN2CNNCC12  27.5 ± 0.8  -57.5 ± 0.8